Computed reactions, easiest found (gas phase, electronic energies; products apart; from a machine-learned potential)

**C=N/C(F)=C1/CC(C)O1**
1. C[C@@H]1C[C@@]2(CN=C2F)O1; Ea = 179 ± 3 kJ/mol, ΔE -3 ± 3 kJ/mol  (ring closure (ring of 4))
2. C=N[C@@]1(F)C(=O)C[C@H]1C; Ea = 227 ± 9 kJ/mol, ΔE -74 ± 3 kJ/mol  ([1,3] shift of a group)
3. C/N=C(\F)C1=CC(C)O1; Ea = 339 ± 3 kJ/mol, ΔE -6 ± 3 kJ/mol  ([1,5] hydrogen shift)


**NC#CCCO**
1. C=C=CN.C=O; Ea = 198 ± 2 kJ/mol, ΔE +84 ± 2 kJ/mol  (loss of formaldehyde)
2. N[C]C1CCO1; Ea = 261 ± 2 kJ/mol, ΔE +92 ± 2 kJ/mol
3. C=C[C]N.C=O; Ea = 274 ± 9 kJ/mol, ΔE +151 ± 2 kJ/mol  (loss of formaldehyde)
4. C=CC#CN.O; Ea = 289 ± 2 kJ/mol, ΔE +46 ± 2 kJ/mol  (loss of water)
5. N/C=C1\CCO1; Ea = 322 ± 2 kJ/mol, ΔE -17 ± 2 kJ/mol
6. N=C=CCCO; Ea = 323 ± 2 kJ/mol, ΔE -41 ± 2 kJ/mol
7. N=C=C=CCO.[H][H]; Ea = 369 ± 2 kJ/mol, ΔE +164 ± 2 kJ/mol  (loss of hydrogen)